Calculated reactions, lowest barriers found (gas phase, no zero-point energy; reactants and products apart)

reaction, reaction energy, barrier (kcal/mol)
Cc1cc(S)co1.O=CSNNP >> Cc1cc(SC(O)SNNP)co1  -8.3 ± 0.9  35.0 ± 0.9
Cc1cc(S)co1.O=CSNNP >> Cc1cc(SC=O)co1.PNNS  2.6 ± 0.9  40.3 ± 0.9
Cc1cc(S)co1.O=CSNNP >> CC1(C(=O)SNNP)C=C(S)CO1  -14.0 ± 0.9  43.4 ± 0.9
CCC1=CC/1=N\ON >> CCC1=CC/1=N\[NH2+][O-]  -1.1 ± 0.6  24.1 ± 2.1
CCC1=CC/1=N\ON >> C/C=C1C=C\1NON  15.2 ± 0.6  66.5 ± 0.6